Loss of formaldehyde: 6 computed examples (gas phase, no zero-point energy; products apart; closed-shell steps only; machine-learned potential, ±3 kJ/mol)

barrier, reaction energy in kJ/mol
- CC(C)(C)C(Br)CO → C=O.CC(C)(C)CBr: 398, 82
- OCC(Br)c1ccc(Cl)cc1 → C=O.Clc1ccc(CBr)cc1: 403, 89
- OCC(Br)c1ccco1 → BrCc1ccco1.C=O: 404, 88
- OCC(Br)c1ccco1 → Br/C=C1\CC=CO1.C=O: 235, 161
- Cc1ccc(C(Br)CO)cc1 → C=O.CC1=CC/C(=C\Br)C=C1: 275, 212
- CCC(C)(OC)/C(=C/N)OC → C=O.CC/C(C)=C(/CN)OC: 203, 71